Calculated barriers (gas phase, electronic energies; closed-shell steps only; from a machine-learned potential, ±0.03 eV)

reaction, barrier (eV)
CCCOCOCNC(C)=O >> C=NC(C)=O.CCCOCO  2.54
CCCOCOCNC(C)=O >> C=CC.CC(=O)NCOCO  3.13
CCCOCOCNC(C)=O >> CCCOCOC=N.C[C]O  4.58